[R]CCBr with fluoride (substitution at carbon): calculated barriers against R (gas phase, electronic energies; relative to the pair in contact; products in contact; lowest routes found)

R = allyl: C=CCCCBr.[F-] → C=CCCCF.[Br-]

| R | barrier (kcal/mol) | reaction energy (kcal/mol) |
|---|---|---|
| H | 3.5 ± 0.3 | -29.3 ± 0.4 |
| acetyl | 4.4 ± 0.5 | -31.6 ± 0.6 |
| tert-butyl | 5.3 ± 0.6 | -31.7 ± 0.6 |
| allyl | 5.6 ± 0.6 | -30.2 ± 0.6 |
| 4-methylphenyl | 6.2 ± 0.8 | -29.1 ± 0.8 |
| dimethylamino | 6.3 ± 0.6 | -29.5 ± 0.6 |
| 4-methoxyphenyl | 6.6 ± 0.9 | -28.9 ± 0.9 |
| methoxy | 6.7 ± 0.5 | -28.0 ± 0.5 |
| methylthio | 6.8 ± 0.5 | -28.5 ± 0.5 |
| 2-furyl | 6.9 ± 0.7 | -29.3 ± 0.7 |
| 4-nitrophenyl | 7.2 ± 0.9 | -27.1 ± 0.9 |
| 2-hydroxyethyl | 10.2 ± 0.6 | -20.8 ± 0.6 |